Calculated reactions, lowest barriers found (gas phase, no zero-point energy; relative to separate molecules; products apart, ions in contact; closed-shell steps only)

# C/N=N/CNC.COC1(C)NO1
→ C/N=N/CNCOC(C)(N)OC: activation energy 186 ± 9 kJ/mol, energy change -237 ± 4 kJ/mol
# CN(C)OOO.S=C=NCBr
→ CN(C)O[O-].O.[S+]#C/N=C\Br: activation energy 126 ± 9 kJ/mol, energy change -17 ± 9 kJ/mol  (loss of water)
# OCC[Si@@]1(Cl)[C@@H](O)[C@@H]1Cl
→ O/C=C/[Si](Cl)(Cl)CCO: activation energy 148 ± 3 kJ/mol, energy change -268 ± 3 kJ/mol
→ OCC[Si](O)(Cl)/C=C/Cl: activation energy 217 ± 9 kJ/mol, energy change -269 ± 3 kJ/mol
→ Cl.OCC[Si]1(Cl)C=C1O: activation energy 259 ± 3 kJ/mol, energy change +23 ± 3 kJ/mol  (loss of hydrogen chloride)
→ O.OCC[Si]1(Cl)C=C1Cl: activation energy 266 ± 3 kJ/mol, energy change +26 ± 3 kJ/mol  (loss of water)
→ O=C[Si](Cl)(CCl)CCO: activation energy 303 ± 3 kJ/mol, energy change -114 ± 3 kJ/mol
# C=CC1(CC)CCOC1=C
→ CC[C@@]12CCO[C@@]13CC[C@@H]23: activation energy 262 ± 9 kJ/mol, energy change +65 ± 2 kJ/mol
→ C#CC(C=C)(CC)CCO: activation energy 361 ± 2 kJ/mol, energy change +120 ± 2 kJ/mol
→ C=C[C@@]1(CC)[C@@H]2CO[C@@]21C: activation energy 411 ± 9 kJ/mol, energy change +127 ± 2 kJ/mol
→ C=C[C@@]12CCC[C@H]1OCC2: activation energy 475 ± 3 kJ/mol, energy change -1 ± 2 kJ/mol
→ CC[C@@]12C=CC[C@H]1OCC2: activation energy 485 ± 2 kJ/mol, energy change +7 ± 2 kJ/mol
# N=CC(N)=O
→ N=C([O-])C=[NH2+]: activation energy 144 ± 1 kJ/mol, energy change +126 ± 2 kJ/mol  ([1,4] hydrogen shift)
→ N=CC(=N)O: activation energy 217 ± 2 kJ/mol, energy change +43 ± 2 kJ/mol  ([1,3] hydrogen shift)
→ NC1(O)C=N1: activation energy 255 ± 1 kJ/mol, energy change +198 ± 2 kJ/mol
→ C=N.N=C=O: activation energy 374 ± 2 kJ/mol, energy change +89 ± 1 kJ/mol  (loss of isocyanic acid)
# C=C[C@@]1(C)C(=O)[C@@H]1O
→ C=C/C(C)=C(/O)C=O: activation energy 30 ± 1 kJ/mol, energy change -154 ± 1 kJ/mol
# CC[C@@H](O)[C@H](N)CCS
→ CC/C=C(/N)CCS.O: activation energy 309 ± 3 kJ/mol, energy change +42 ± 3 kJ/mol  (loss of water)
→ C=C[C@@H](N)[C@H](O)CC.S: activation energy 310 ± 3 kJ/mol, energy change +80 ± 3 kJ/mol  (loss of hydrogen sulfide)
→ C=S.CC[C@@H](O)[C@@H](C)N: activation energy 343 ± 3 kJ/mol, energy change +103 ± 3 kJ/mol
→ CCCC(N)(O)CCS: activation energy 354 ± 3 kJ/mol, energy change -14 ± 3 kJ/mol
→ CC.NC(C=O)CCS: activation energy 373 ± 3 kJ/mol, energy change +61 ± 3 kJ/mol  (loss of ethane)
→ CCC=O.NCCCS: activation energy 404 ± 3 kJ/mol, energy change +68 ± 3 kJ/mol
→ CCC(O)C=N.CCS: activation energy 430 ± 3 kJ/mol, energy change +70 ± 3 kJ/mol
# CCOC(=O)C#COC
→ CC=O.COC=C=C=O: activation energy 199 ± 2 kJ/mol, energy change +33 ± 2 kJ/mol  (loss of acetaldehyde)
→ C=C.COC#CC(=O)O: activation energy 224 ± 2 kJ/mol, energy change +77 ± 2 kJ/mol  (loss of ethylene)
→ CCOC(=O)C(C)=C=O: activation energy 229 ± 9 kJ/mol, energy change -204 ± 2 kJ/mol  ([1,3] shift of a group)
→ CCOC(O)=C=C1CO1: activation energy 274 ± 2 kJ/mol, energy change +115 ± 2 kJ/mol
# CC(=O)NC=N
→ C#N.CC(=N)O: activation energy 166 ± 2 kJ/mol, energy change +98 ± 2 kJ/mol  (loss of hydrogen cyanide)
→ C=C([O-])/[NH+]=C\N: activation energy 172 ± 2 kJ/mol, energy change +126 ± 2 kJ/mol  ([1,5] hydrogen shift)
→ C/C(O)=N\C=N: activation energy 190 ± 2 kJ/mol, energy change +62 ± 2 kJ/mol  ([1,3] hydrogen shift)
→ CC(=O)/N=C/N: activation energy 194 ± 2 kJ/mol, energy change +12 ± 2 kJ/mol  ([1,3] hydrogen shift)
→ CC(=N)OC=N: activation energy 246 ± 2 kJ/mol, energy change +82 ± 2 kJ/mol  ([1,3] shift of a group)
→ C=C(O)NC=N: activation energy 320 ± 2 kJ/mol, energy change +84 ± 2 kJ/mol  ([1,3] hydrogen shift)
# CC1=C2C(=S)C12.CP1=NC=[NH+]C=1[O-]
→ CP1=NC([C@@]2(C)C3=C(S)[C@H]32)=[NH+]C=1[O-]: activation energy 190 ± 4 kJ/mol, energy change -120 ± 4 kJ/mol  (addition)
# CN=[N+]=[N-].N=Cc1ccc(Cl)cc1
→ CN1N=N[C@@]2(C=N)C=CC(Cl)=C[C@@H]12: activation energy 140 ± 4 kJ/mol, energy change +32 ± 4 kJ/mol  ([3+2] cycloaddition)
→ CN1N=N[C@@H]2C(Cl)=CC=C(C=N)[C@@H]21: activation energy 141 ± 4 kJ/mol, energy change +11 ± 4 kJ/mol  ([3+2] cycloaddition)
# N#CC=N.NO
→ N#CC=[NH2+].N[O-]: activation energy 133 ± 9 kJ/mol, energy change +80 ± 9 kJ/mol  (hydrogen transfer between molecules)
→ N#CC(N)NO: activation energy 168 ± 2 kJ/mol, energy change -89 ± 2 kJ/mol  (addition)
→ N=CC(=N)ON: activation energy 212 ± 2 kJ/mol, energy change -65 ± 2 kJ/mol  (addition)
→ N=CC(=N)NO: activation energy 217 ± 2 kJ/mol, energy change -79 ± 2 kJ/mol  (addition)